Addition, calculated (gas phase, no zero-point energy; relative to separate molecules; closed-shell steps only; ±4 kJ/mol)

barrier, reaction energy in kJ/mol
C=C(C=O)CCl.C=CC(C)SN | C=C[C@@H](C)SN[C@@H](O)C(=C)CCl | 158 | -45
C/C=N/C=N/C.ClCC1=NNO1 | C/C=N/C(NC)N1NO/C1=C\Cl | 109 | 9
C/C=C\C=C=O.CCC/C=C/P | C/C=C\CC(=O)C(C=P)CCC | 146 | -108
O=CCP.OC1=C(S)CC1 | OC1(OCCP)CCC1=S | 143 | -43
CN[SiH2]C#N.NC1=C(O)C1N | CN[SiH2]/C=N/[C@@]1(N)C(=O)[C@@H]1N | 154 | -23
C1=N[C@@H]2O[C@@H]2C1.CCOSC#N | CCOSC(=N)[C@@H]1C[C@H]2OC2=N1 | 327 | 136